Easiest reactions found, calculated (gas phase, no zero-point energy; products apart)

# C=C(OC)C(=S)C(C)ON

| product | barrier (eV) | reaction energy (eV) | kind |
|---|---|---|---|
| C=C(OC)[C@]1([S-])[NH2+]O[C@H]1C | 0.93 ± 0.03 | 0.91 ± 0.03 | ring closure (ring of 4) |
| C=C(OC)/C(S)=C(\C)ON | 2.18 ± 0.03 | 0.09 ± 0.03 |  |
| C=CC(=S)C(=C)OC.NO | 2.19 ± 0.09 | 0.78 ± 0.03 |  |
| CO[C@]1(C)NO[C@H](C)C1=S | 2.55 ± 0.03 | -0.65 ± 0.03 |  |
| C=CON.COC(C)=C=S | 3.27 ± 0.03 | 1.53 ± 0.03 |  |

# CCSC/N=C(/C)COC

| product | barrier (eV) | reaction energy (eV) | kind |
|---|---|---|---|
| C=NC(C)COC.CC=S | 1.94 ± 0.03 | 1.02 ± 0.03 |  |

# C1CNC2CC2=N1

| product | barrier (eV) | reaction energy (eV) | kind |
|---|---|---|---|
| [C-]#[N+]CCNC=C | 1.26 ± 0.02 | -0.84 ± 0.02 |  |
| C=N.C=NC1=CC1 | 2.61 ± 0.02 | 1.68 ± 0.02 | retro-[4+2] cycloaddition |
| C=NC1C/C1=N/C | 2.79 ± 0.02 | 0.14 ± 0.02 |  |
| C=NC(=C)/C=N\C | 4.09 ± 0.02 | -0.62 ± 0.02 |  |